Addition, calculated reaction energy and barrier (electronic energies, gas phase; relative to separate molecules; closed-shell steps only; ±0.8 kcal/mol)

(reaction energy, barrier; kcal/mol)
- CCOC(=N)N.N=CC(Cl)CS → CCOC(N)(N)/N=C\C(Cl)CS: -0.8, 47.7
- CB1CC(C)C1.CC1=CCB1O → CB1CC(CC2(C)CCB2O)C1: -18.0, 87.7
- O=CC(O)O.O=CCN1CO1 → OC(O)C(O)O/C=C/N1CO1: -7.6, 28.3
- C=C1CN1.O=C1OSS1 → C1N=C1COC1OSS1: 17.2, 61.5